Isomers by computed energy, kcal/mol (gas phase, electronic energies; best shapes found)

| isomer | energy |
|---|---|
| N=C1CON=C1O | 0.0 |
| [NH2+]=C1CON=C1[O-] | 17.0 ± 0.5 |
| C=C(N)C(=O)N=O | 21.2 ± 2.1 |

| isomer | energy |
|---|---|
| COC(C)(C)/[N+](O)=C/C=O | 0.0 |
| COC(C)(C)[N+](=O)/C=C\O | 4.5 ± 0.7 |
| CC1(C)CO/[N+](=C\CO)O1 | 24.6 ± 0.7 |
| CC(C)(C)O[N+](=O)/C=C\O | 24.9 ± 0.7 |
| CC(C)CO[N+](=O)/C=C\O | 30.2 ± 0.7 |

| isomer | energy |
|---|---|
| CC1NC=C1C(=S)Cl | 0.0 |
| C[C@@H]1N[C@H](Cl)C1=C=S | 9.9 ± 0.6 |
| C=CNC(Cl)C#CS | 20.1 ± 0.6 |

| isomer | energy |
|---|---|
| C/C=C/C=C=C=NO | 0.0 |
| C=CC=C=C(C)N=O | 0.5 ± 0.6 |
| CCC=C=C=C=NO | 11.7 ± 0.6 |
| O=NC=C=CC1CC1 | 12.6 ± 0.6 |
| CC/C=C\C#CN=O | 13.3 ± 0.6 |

| isomer | energy |
|---|---|
| CC(Cl)(C=S)CC=N | 0.0 |
| C=CNC(C)(Cl)C=S | 3.4 ± 0.6 |
| C/C(Cl)=C\SC1CN1 | 17.1 ± 0.6 |

| isomer | energy |
|---|---|
| C/N=c1\ccoc(OC)c1 | 0.0 |
| C#C/C(CC(=O)OC)=N\C | 12.7 ± 0.7 |
| C=C=C(CC(=O)OC)N=C | 14.7 ± 0.7 |
| COC(=O)CC1=C=CCN1 | 24.9 ± 0.7 |